Easiest reactions found, calculated (gas phase, no zero-point energy; products apart; closed-shell steps only; ±0.7 kcal/mol)

reaction, barrier, reaction energy (kcal/mol)
CCN(C)C1=CCCC1 -> C=C.CN=C1CCCC1 | 57 | 19
CCN(C)C1=CCCC1 -> C=C.CNC1=CCCC1 | 75 | 21
C=C=C(Br)C(=C=N)C(C)=N -> C=C1N[C]C(C(C)=N)=C1Br | 34 | -6
C=C=C(Br)C(=C=N)C(C)=N -> CC(=N)C1(C#N)C(C)=C1Br | 36 | -10
C=C=C(Br)C(=C=N)C(C)=N -> Br.C=C=C=C(C#N)C(C)=N | 36 | 1
C=C=C(Br)C(=C=N)C(C)=N -> C=C=C(Br)/C(C#N)=C(\C)N | 41 | -27
C=C=C(Br)C(=C=N)C(C)=N -> C=C=C(Br)C(=C=N)C(=C)N | 66 | 6
C=C=C(Br)C(=C=N)C(C)=N -> CC(=N)C1=C(Br)C=CC1=N | 69 | -39